Retro-[2+2] cycloaddition, calculated (electronic energies, gas phase; products apart; closed-shell steps only; machine-learned potential, ±0.5 kcal/mol)

reaction energy, barrier in kcal/mol
- BCC1(C)COC1=O → BCC(=C)C.O=C=O: -16, 31
- COCC1COC1=O → C=CCOC.O=C=O: -12, 42
- CC1COC1=O → C=CC.O=C=O: -13, 43
- CC[C@@H]1N[C@H](N)N1C → CC/C=N\C.N=CN: +4, 46
- O=C1OCC1c1ccc(C(F)(F)F)cc1 → C=O.O=C=Cc1ccc(C(F)(F)F)cc1: +32, 54
- O=C1OCC1[SiH3] → C=O.O=C=C[SiH3]: +26, 56
- COC1COC1=O → C=O.COC=C=O: +46, 58
- CC(=O)OC1COC1=O → C=O.CC(=O)OC=C=O: +42, 59
- C[C@@H](S)C[C@H]1CCO1 → C=CCC(C)S.C=O: +12, 66
- C[C@@H](S)C[C@H]1CCO1 → C=C.CC(S)CC=O: +7, 68